Addition: 6 computed examples (gas phase, electronic energies; relative to separate molecules; closed-shell steps only; machine-learned potential)

(reaction energy, barrier; kcal/mol)
C=CC(=O)PF.O=N[C@H]1O[C@@H]1Cl → C=CC(=O)P(F)ON[C@H]1O[C@@H]1Cl: -46.9 ± 0.8, 25.8 ± 2.2
CCC(F)C=O.NCCNN → CC[C@H](F)[C@H](O)N(N)CCN: -16.0 ± 0.8, 28.0 ± 0.8
C#CCOC#C.COC/N=C/Cl → C#COCC(=C)C(Cl)/N=C/OC: -52.4 ± 0.8, 35.2 ± 0.8
C=CC(S)C=S.O/C=N\O → C[C@H]([C@@H](S)C=S)N(O)C=O: -26.8 ± 0.7, 39.0 ± 0.7
C#CC(C)CS.CC(O)SCl → C[C@@H](/C=C/O[C@@H](C)SCl)CS: -27.6 ± 0.8, 57.6 ± 0.8
C=C(N)N(C)O.NC(=O)CS → CN(O)C(=N)CC(N)(O)CS: -10.9 ± 0.8, 18.3 ± 0.8